Addition, calculated barrier and reaction energy (gas phase, no zero-point energy; relative to separate molecules; closed-shell steps only)

(barrier, reaction energy; kJ/mol)
CC(C)(C)C=O.NNC(P)Br → CC(C)(C)COPC(Br)NN: 214 ± 3, -90 ± 3
C=C1C=CC1S.CC(C)(O)CS → CC1=C[C@H](SCC(C)(C)O)[C@@H]1S: 192 ± 4, -110 ± 4
Cc1nc(=N)n(O)[nH]1.O=CSC1=NC1 → CC1=NC(N)(N2C=C2SC=O)N(O)N1: 177 ± 4, 71 ± 4
CCOC(=O)O.C[SiH2]/C=N/P → CCOC(=O)OC(NP)[SiH2]C: 31 ± 3, -66 ± 3
CC/C(C)=C\F.O=Nc1cnsc1 → C=C(CC)[C@H](F)[C@@H]1NSC=C1N=O: 192 ± 4, 20 ± 4
CCSC(C)Cl.OC=C=NCO → CCSC(Cl)C/C(=C\[OH2+])[N-]CO: 338 ± 4, 119 ± 4
C=C(C)C1CO1.NC(S)CCO → CC(C)(S[C@H](N)CCO)[C@H]1CO1: 206 ± 4, -77 ± 4
C#CCCN=S.N=C(F)C(F)Cl → N[C@](F)(C=C=CCN=S)[C@H](F)Cl: 141 ± 9, -96 ± 9
CC(=O)/N=C/S.P[C@]12C[C@H]1CO2 → C/C(=N/CS)O[C@]12CO[C@@]1(P)C2: 265 ± 4, 18 ± 4
CC(Cl)N1CN1.N=C1CCNN1 → C[C@H](Cl)N1CN1[C@@]1(N)CCNN1: 153 ± 4, -64 ± 4
C=C(N)PCF.CC(C=O)CO → C[C@H](CO)[C@H](O)CC(=N)PCF: 116 ± 4, -68 ± 4
C=C1CNO1.O=CC1=NOO1 → O=CC1(CC2=CNO2)NOO1: 154 ± 3, -17 ± 3
C=C=NC(C)Br.CC(C)(O)SS → CC(Br)/N=C/CSSC(C)(C)O: 134 ± 9, -132 ± 4
COC(=S)ON.FC1=CCCC1 → CO[C@](S)(ON)[C@@]1(F)C=CCC1: 187 ± 4, -21 ± 4
C/C(C#N)=N/O.C=C(N)P(C)C → C/C(=N/O)C(=N)CC(=N)P(C)C: 127 ± 4, -46 ± 4